Calculated reactions, lowest barriers found (electronic energies, gas phase; products apart)

**[N-]=[N+]=NCCCC1CC1**
→ N#N.N=CCCC1CC1: activation energy 42.1 ± 2.1 kcal/mol; reaction energy -51.5 ± 0.6 kcal/mol  (loss of nitrogen)
→ C=CCC1CC1.[N-]=[N+]=N: activation energy 45.3 ± 0.7 kcal/mol; reaction energy 19.2 ± 0.6 kcal/mol
→ N=N/N=C/CCC1CC1: activation energy 59.0 ± 0.6 kcal/mol; reaction energy 10.1 ± 0.6 kcal/mol  ([1,4] hydrogen shift)
→ C1CN=[N+]2CCC(C1)[N-]2: activation energy 80.4 ± 2.1 kcal/mol; reaction energy 20.8 ± 0.6 kcal/mol
→ [N-]=[NH+]/N=C/CCC1CC1: activation energy 92.9 ± 0.7 kcal/mol; reaction energy 31.1 ± 0.6 kcal/mol  ([1,3] hydrogen shift)